Calculated reactions, lowest barriers found (gas phase, no zero-point energy; products apart; closed-shell steps only; ±4 kJ/mol)

From O=c1cc(-c2ccncc2)[nH]c(=O)[nH]1

| product | reaction energy (kJ/mol) | barrier (kJ/mol) | kind |
|---|---|---|---|
| O=C1C=C(c2ccncc2)N=C([O-])[NH2+]1 | 182 | 346 | hydrogen shift |
| N=C(O)/C=C(\N=C=O)c1ccncc1 | 157 | 423 |  |

From CC(=O)Oc1cc(=O)[nH]c(=O)[nH]1

| product | reaction energy (kJ/mol) | barrier (kJ/mol) | kind |
|---|---|---|---|
| CC(=O)Oc1cc(=O)[nH]c(O)n1 | 33 | 187 | [1,3] hydrogen shift |
| C=C=O.O=C1CC(=O)NC(=O)N1 | 86 | 203 | loss of ketene |
| CC(=O)Oc1cc(=O)nc(O)[nH]1 | 77 | 211 | [1,3] hydrogen shift |
| CC(=O)OC(=N)C=C=O.N=C=O | 212 | 260 | retro-[4+2] cycloaddition |
| CC(=O)[OH+]c1cc(=O)[nH]c([O-])n1 | 257 | 285 | [1,3] hydrogen shift |

From O=c1cc(-c2cccs2)[nH]c(=O)[nH]1

| product | reaction energy (kJ/mol) | barrier (kJ/mol) | kind |
|---|---|---|---|
| O=c1cc(-c2cccs2)nc(O)[nH]1 | 35 | 184 | [1,3] hydrogen shift |
| N=C(C=C=O)c1cccs1.N=C=O | 244 | 280 | retro-[4+2] cycloaddition |